Computed reactions, easiest found (gas phase, no zero-point energy; reactants and products apart; closed-shell steps only)

# C1COCN=N1.F/C(Cl)=C\S

| product | barrier (kcal/mol) | reaction energy (kcal/mol) | kind |
|---|---|---|---|
| FC(Cl)(CS)N1CCOC=N1 | 40 ± 1 | -47 ± 1 | addition |
| F[C@H](Cl)[C@H](S)N1COCC=N1 | 43 ± 1 | -31 ± 1 | addition |

# [BH3-][N+](=C)CCO

| product | barrier (kcal/mol) | reaction energy (kcal/mol) | kind |
|---|---|---|---|
| BN(C)CCO | 31 ± 1 | -26 ± 1 | [1,3] hydrogen shift |
| BN1CCOC1.[H][H] | 36 ± 1 | -1 ± 1 | loss of hydrogen |
| C=O.[BH3-][N+](=C)C | 53 ± 1 | 22 ± 1 | loss of formaldehyde |
| O.[BH3-][N+](=C)C=C | 63 ± 1 | 16 ± 1 | loss of water |
| C=[N+]1[BH2-]OCC1.[H][H] | 67 ± 1 | 5 ± 1 | loss of hydrogen |
| C=[N+]([BH2-]O)CC | 99 ± 1 | -35 ± 1 |  |

# CNN(C)/C(P)=C\CN

| product | barrier (kcal/mol) | reaction energy (kcal/mol) | kind |
|---|---|---|---|
| C/N=C(/P)CCN.C=N | 46 ± 1 | -6 ± 1 |  |
| C=[N+](NC)[C-](P)CCN | 48 ± 1 | 21 ± 1 | [1,4] hydrogen shift |

# CC/C(C)=C(\O)C(C)(N)Cl

| product | barrier (kcal/mol) | reaction energy (kcal/mol) | kind |
|---|---|---|---|
| C=C(N)/C(O)=C(\C)CC.Cl | 18 ± 1 | 16 ± 1 | loss of hydrogen chloride |
| CC[C@H](C)C(=O)[C@](C)(N)Cl | 63 ± 1 | -10 ± 1 | [1,3] hydrogen shift |
| CC[C@H](C)C(=O)[C@@](C)(N)Cl | 67 ± 1 | -9 ± 1 | [1,3] hydrogen shift |
| C.CC/C(C)=C(\O)C(=N)Cl | 82 ± 2 | 14 ± 1 | loss of methane |

# C/C=C(\Br)[BH2-][S+]=C=NO

| product | barrier (kcal/mol) | reaction energy (kcal/mol) | kind |
|---|---|---|---|
| BSC(=N/O)/C(Br)=C/C | 21 ± 1 | -31 ± 1 | [1,3] shift of a group |

# C#C[C@](C)(Cl)[C@H](C)CC

| product | barrier (kcal/mol) | reaction energy (kcal/mol) | kind |
|---|---|---|---|
| C#C/C(C)=C(\C)CC.Cl | 51 ± 1 | 12 ± 1 | loss of hydrogen chloride |
| C/C=C/C.C=C=C(C)Cl | 62 ± 1 | 21 ± 1 |  |
| C/C=C\C.C=C=C(C)Cl | 62 ± 1 | 22 ± 1 |  |
| C=C=C(C)Cl.C=CCC | 63 ± 1 | 24 ± 1 |  |
| C=C1C[C@@]1(Cl)[C@H](C)CC | 102 ± 1 | 3 ± 1 |  |